Calculated reactions and barriers (gas phase, electronic energies; closed-shell steps only; machine-learned potential)

reactant: C([CH2:3]C[C@H]([C@@H]1CO1)[CH:1]=[O:2])#[CH:4]
product: C1=[CH:3]C[C@H]([C@@H]2CO2)[C@@H:1]([OH:2])[CH:4]=1
bonds: broken C3–H5; formed C1–C4, O2–H5
barrier: 55.0 ± 0.4 kcal/mol
reaction energy: 14.4 ± 0.4 kcal/mol

reactant: C#CCC[C@@H:1](C=O)[C@@H:2]1C[O:3]1
product: C#CCC/[C:1](C=O)=[CH:2]/C[OH:3]
bonds: broken C1–H4, C2–O3; formed O3–H4
barrier: 59.0 ± 0.4 kcal/mol
reaction energy: -12.7 ± 0.4 kcal/mol

reactant: C#CCC[C@@H](C=O)[C@@H:1]1[CH2:2][O:3]1
product: C#CCCC(C=O)[CH2:1][CH:2]=[O:3]
bonds: broken C1–O3, C2–H4; formed C1–H4
barrier: 62.9 ± 2.1 kcal/mol
reaction energy: -22.3 ± 0.4 kcal/mol